Computed activation energies (electronic energies, gas phase; relative to separate molecules; closed-shell steps only)

**C=C(C)N(C)C.NCNC#CO**

| product | barrier (kcal/mol) |
|---|---|
| CN(C)C(C)(C)C(=C=O)NCN | 2 ± 1 |

**C=CC(=O)N(C)/C(O)=C/C**

| product | barrier (kcal/mol) |
|---|---|
| C[C@@H]1C(=O)N(C)C(=O)[C@@H]1C | 39 ± 1 |
| C/N=C(\O)C(C)CC=C=O | 42 ± 1 |
| C=C[C@@]1(O)[C@H](C)C(=O)N1C | 46 ± 1 |
| CC1CCC(=O)N(C)C1=O | 52 ± 1 |
| C/C=C1\OCCC(=O)N1C | 58 ± 2 |
| C=C[C@@H]1O[C@@H](C)C(=O)N1C | 90 ± 1 |

**C=C(N)/C(=C\C)N/N=C(/N)O**

| product | barrier (kcal/mol) |
|---|---|
| CC1CC(N)=C1N/N=C(/N)O | 44 ± 1 |
| C=C(N)/C(=C\C)NNC(=N)O | 50 ± 1 |
| C=C([NH-])/C(CC)=[NH+]/N=C(/N)O | 52 ± 1 |

**NOC1(Cl)CCC1**

| product | barrier (kcal/mol) |
|---|---|
| Cl.NOC1=CCC1 | 37 ± 1 |
| NCCCC(=O)Cl | 56 ± 2 |
| NO[C@@H]1CC[C@@H]1Cl | 68 ± 1 |

**C[C@@]1(O)[C@H](CO)P[C@H]1CCl**

| product | barrier (kcal/mol) |
|---|---|
| CC1=C(CCl)PC1CO.O | 67 ± 1 |
| C=C1P[C@@H](CCl)[C@]1(C)O.O | 75 ± 1 |
| CC(=O)C(CO)PCCCl | 77 ± 1 |
| CC(=O)C(CCl)PCCO | 79 ± 1 |
| C=O.C[C@@]1(O)CP[C@H]1CCl | 94 ± 1 |

**ONC1SC=CCS1**

| product | barrier (kcal/mol) |
|---|---|
| O/N=C/SCCC=S | 34 ± 1 |
| O/N=C\SC/C=C\S | 48 ± 1 |
| C1C[C@@H]2ON[C@H](S1)S2 | 50 ± 1 |
| N=C1SC=CCS1.O | 61 ± 1 |
| OC1NSC=CCS1 | 66 ± 1 |
| OC1NSCC=CS1 | 67 ± 1 |

**C1CC2=C(CPC2)O1**

| product | barrier (kcal/mol) |
|---|---|
| O=C1CPCC12CC2 | 54 ± 2 |
| C/C=C1/CPCC1=O | 63 ± 1 |

**C=CC1=NSCN1**

| product | barrier (kcal/mol) |
|---|---|
| C=C/C(=N/[S-])[NH+]=C | 52 ± 1 |
| C1=C2NCSN2C1 | 54 ± 1 |
| C=CC1=N[SH+]C[N-]1 | 55 ± 1 |
| C/C=C1/N=[S+]C[N-]1 | 66 ± 2 |
| C=C=C1NCSN1 | 76 ± 1 |
| C=C/C(N=S)=N/C | 92 ± 1 |